Lowest calculated barriers found (gas phase, electronic energies; products apart; closed-shell steps only)

reactant: C=CCC/N=C(/CC(=O)OC)OC
product: C=CCC(CC(=O)OC)(N=C)OC
reaction energy: +30 ± 4 kJ/mol
barrier: 195 ± 4 kJ/mol

reactant: C=CCC/N=C(/CC(=O)OC)OC
product: C=CCCN=C=CC(=O)OC.CO
reaction energy: +113 ± 4 kJ/mol
barrier: 271 ± 4 kJ/mol

reactant: C=CCC/N=C(/CC(=O)OC)OC
product: C.C=CC/C=N/C(=O)CC(=O)OC
reaction energy: -22 ± 4 kJ/mol
barrier: 275 ± 4 kJ/mol

reactant: C=CCC/N=C(/CC(=O)OC)OC
product: C=CCC/N=C(/C=C(\O)OC)OC
reaction energy: +55 ± 4 kJ/mol
barrier: 313 ± 4 kJ/mol

reactant: CO/C(C)=N\CC1CO1
product: CO/C(C)=N\CCC=O
reaction energy: -98 ± 3 kJ/mol
barrier: 250 ± 9 kJ/mol

reactant: CO/C(C)=N\CC1CO1
product: CO/C(C)=N\CC(C)=O
reaction energy: -121 ± 3 kJ/mol
barrier: 254 ± 9 kJ/mol

reactant: CO/C(C)=N\CC1CO1
product: C.CC(=O)/N=C/C1CO1
reaction energy: -15 ± 3 kJ/mol
barrier: 282 ± 3 kJ/mol

reactant: CO/C(C)=N\CCCO
product: COC1(C)NCCCO1
reaction energy: -45 ± 3 kJ/mol
barrier: 198 ± 3 kJ/mol

reactant: CO/C(C)=N\CCCO
product: C.CC(=O)/N=C/CCO
reaction energy: -29 ± 3 kJ/mol
barrier: 295 ± 3 kJ/mol